Calculated relative energies of isomers, kcal/mol (gas phase, electronic energies; best shapes found; machine-learned potential, ±0.6 kcal/mol)

isomer,energy
CN(N)C1(C)CCCP1C,0.0
CN1NCCP(C)C1(C)C,0.6
C=CP(C)C(C)(C)N(C)N,19.0

---

isomer,energy
CP1CCC(C)(F)C(=N)C1=O,0.0
CP1CCC(C)(F)C(=C=O)N1,3.3
CCC(C)(F)C(=C=O)/N=P/C,24.3
C/P=C\CC(C)(F)C(=N)C=O,25.7
C=PCCC(C)(F)C(=N)C=O,26.6

---

isomer,energy
C=N/C(C)=C(/N)CN,0.0
C/N=C(C)\C(N)=C/N,1.0
C/N=C(/C)C(=N)CN,1.2
C/N=C(C)\C([NH3+])=[C-]/N,58.8

---

isomer,energy
O=C1OCC(O)=C1Cl,0.0
O=C1COC(=O)C1Cl,3.8
O=C1COC(O)=C1Cl,8.6
O=C1OC=C(O)C1Cl,12.7
O=CC(=O)C(Cl)C=O,25.1
O=C=C(Cl)C(=O)CO,26.2

---

isomer,energy
CC(=O)NC(C)OO,0.0
C/C(O)=N\C(C)OO,13.7
C=C(O)NC(C)OO,26.5

---

isomer,energy
CCC1=[NH+]CC[B-]12CO2,0.0
COCB1CCN=C1C,13.3
C=C1NCCB1COC,17.9
C=C=NCCBCOC,45.4
C=C1[NH2+]CC=[B-]1COC,49.0